Calculated reactions, lowest barriers found (gas phase, electronic energies; products apart; ±0.4 kcal/mol)

reaction, barrier, reaction energy (kcal/mol)
C=C(COC)C1CC1 >> C=C(C)C1CC1.C=O  49.9  7.6